Retro-[2+2] cycloaddition, calculated (electronic energies, gas phase; products apart; closed-shell steps only)

(reaction energy, barrier; kJ/mol)
CSCC1(C)CCC1=S → C=C(C)CSC.C=C=S: 104 ± 3, 213 ± 3
CC1(O)CC(=N)C1 → C=C(C)O.C=C=N: 106 ± 2, 220 ± 2
C/C=C1\OCP1C → C=PC.CC=C=O: 62 ± 2, 240 ± 2
C=COC(C=C)C1CCC1 → C=C.C=COC(C=C)C=C: 99 ± 2, 289 ± 9
O=C(F)C1C=NO1 → C#N.O=CC(=O)F: -148 ± 2, 155 ± 9
C/C=C1\OCP1C → C=O.CC=C=PC: 110 ± 2, 275 ± 2